Calculated reactions, lowest barriers found (gas phase, electronic energies; products apart; closed-shell steps only; ±0.6 kcal/mol)

reactant: C=C1C[C@@H](C)[Si@@H]1N
product: C=CCC(C)[SiH]=N
reaction energy: 26 kcal/mol
barrier: 70 kcal/mol

reactant: C=C1C[C@@H](C)[Si@@H]1N
product: C[C@@H]1C[C@@]1(C)[Si-]=[NH2+]
reaction energy: 14 kcal/mol
barrier: 81 kcal/mol


reactant: CN([SiH3])[C@@H](Br)[C@H]1CC[C@@H](Br)S1
product: Br.CN([SiH3])[C@@H](Br)[C@H]1CC=CS1
reaction energy: 20 kcal/mol
barrier: 46 kcal/mol

reactant: CN([SiH3])[C@@H](Br)[C@H]1CC[C@@H](Br)S1
product: CN/C=C1/CCC(Br)S1.[SiH3]Br
reaction energy: 9 kcal/mol
barrier: 71 kcal/mol


reactant: C/C=N/CN=N
product: C=NCC.N#N
reaction energy: -51 kcal/mol
barrier: 12 kcal/mol

reactant: C/C=N/CN=N
product: N#N.[CH2-]/[NH+]=C/C
reaction energy: -18 kcal/mol
barrier: 25 kcal/mol

reactant: C/C=N/CN=N
product: C=NN.CC#N
reaction energy: -5 kcal/mol
barrier: 45 kcal/mol


reactant: COC(Cl)CC#CCl
product: CO/C=C\C#CCl.Cl
reaction energy: 18 kcal/mol
barrier: 42 kcal/mol

reactant: COC(Cl)CC#CCl
product: CO.ClC#C/C=C\Cl
reaction energy: 20 kcal/mol
barrier: 74 kcal/mol

reactant: COC(Cl)CC#CCl
product: CO/C(Cl)=C1/CC1Cl
reaction energy: 3 kcal/mol
barrier: 74 kcal/mol

reactant: COC(Cl)CC#CCl
product: COCC(Cl)C#CCl
reaction energy: 8 kcal/mol
barrier: 76 kcal/mol